Calculated barriers (gas phase, no zero-point energy; relative to separate molecules; closed-shell steps only; ±0.8 kcal/mol)

reaction, barrier (kcal/mol)
C/C(=C\N)CO.NCC1=NC1=O >> C/C(=C\NC(=O)/N=C/CN)CO  29
C/C(=C\N)CO.NCC1=NC1=O >> CC(C=N)(CO)NC(=C=O)CN  44
CN(C)/C=C/CO.FB(F)F >> C=CN(C)C.C=[O+][B-](F)(F)F  62
C=C/C=C/N(C)C.C=CC(=C)C >> C=C[C@H]1CC(C)=CC[C@@H]1N(C)C  31
C=C/C=C/N(C)C.C=CC(=C)C >> C=C=C[C@H]([C@H](C)C(=C)C)N(C)C  49